Calculated reactions (electronic energies, gas phase; relative to separate molecules; closed-shell steps only; from a machine-learned potential)

{
 "reactant": "CC(C)/C=C/CCl.[CH2-][S+](C)C",
 "reactions_kcal_mol": [
  {
   "product": "C=CC=C(C)C.C[S+](C)C.[Cl-]",
   "barrier": 26.7,
   "error": 0.8,
   "type": "loss of chloride"
  }
 ]
}

* * *

{
 "reactant": "C=C1CC=C1CCC",
 "reactions_kcal_mol": [
  {
   "product": "C=C=C(C=C)CCC",
   "barrier": 41.4,
   "error": 0.3,
   "type": "ring opening"
  },
  {
   "product": "CC12CC=C1CCC2",
   "barrier": 71.5,
   "error": 2.0
  },
  {
   "product": "CCCC1=CC=C1C",
   "barrier": 86.7,
   "error": 0.3,
   "type": "[1,3] hydrogen shift"
  }
 ]
}

* * *

{
 "reactant": "C[C@@H]1NCC[C@@H]1O",
 "reactions_kcal_mol": [
  {
   "product": "CC1(O)CCCN1",
   "barrier": 85.7,
   "error": 0.5
  },
  {
   "product": "CCNC(C)C=O",
   "barrier": 87.6,
   "error": 0.5
  },
  {
   "product": "CCNCCC=O",
   "barrier": 93.6,
   "error": 0.5
  },
  {
   "product": "OC1CCNCC1",
   "barrier": 116.7,
   "error": 0.6
  }
 ]
}

* * *

{
 "reactant": "CC1=C[C@@]2(C1)N[C@@H]2O",
 "reactions_kcal_mol": [
  {
   "product": "C=C(C)/C=C1/NC1O",
   "barrier": 37.3,
   "error": 0.6,
   "type": "ring opening"
  },
  {
   "product": "CC1C=C(NC=O)C1",
   "barrier": 53.6,
   "error": 0.6
  },
  {
   "product": "CC1=CC(N)(C=O)C1",
   "barrier": 54.4,
   "error": 2.1
  },
  {
   "product": "C=C1C=C(C(N)O)C1",
   "barrier": 62.1,
   "error": 0.6
  },
  {
   "product": "C=C1C=C(NCO)C1",
   "barrier": 82.3,
   "error": 0.6
  },
  {
   "product": "C=C(C)CC1=NC1O",
   "barrier": 87.7,
   "error": 0.6
  }
 ]
}

* * *

{
 "reactant": "CB[C@@H](/C=C/C)[C@@H](C)CC",
 "reactions_kcal_mol": [
  {
   "product": "CC[C@@H]1B(C)[C@@H]1[C@@H](C)CC",
   "barrier": 26.0,
   "error": 0.7
  },
  {
   "product": "C/C=C/C=C/CC.CBC",
   "barrier": 42.1,
   "error": 0.7
  }
 ]
}

* * *

{
 "reactant": "CC=C=C(C)C(=N)N",
 "reactions_kcal_mol": [
  {
   "product": "CC#CCC.N#CN",
   "barrier": 55.2,
   "error": 0.6
  },
  {
   "product": "CC#CCC.N=C=N",
   "barrier": 65.0,
   "error": 0.6
  },
  {
   "product": "CCC1=C(C)C(N)=N1",
   "barrier": 99.4,
   "error": 0.6
  }
 ]
}

* * *

{
 "reactant": "C/N=N\\C=C=C=O",
 "reactions_kcal_mol": [
  {
   "product": "C=N/N=C\\C=C=O",
   "barrier": 21.2,
   "error": 0.6,
   "type": "[1,5] hydrogen shift"
  },
  {
   "product": "CN1N=CC1=C=O",
   "barrier": 34.0,
   "error": 2.1,
   "type": "ring closure (ring of 4)"
  },
  {
   "product": "C#CC(C)=O.N#N",
   "barrier": 39.7,
   "error": 0.5,
   "type": "loss of nitrogen"
  },
  {
   "product": "CC=C=C=O.N#N",
   "barrier": 45.9,
   "error": 2.1,
   "type": "loss of nitrogen"
  },
  {
   "product": "C=NN1CC1=C=O",
   "barrier": 46.8,
   "error": 0.6
  }
 ]
}

* * *

{
 "reactant": "C=C(C)[C@@H]1CC[C@H]1C",
 "reactions_kcal_mol": [
  {
   "product": "C=CCCC=C(C)C",
   "barrier": 54.7,
   "error": 0.3
  },
  {
   "product": "C=CC(CC)C(=C)C",
   "barrier": 98.3,
   "error": 0.3
  }
 ]
}

* * *

{
 "reactant": "CCS/C(F)=N\\C(C)(Cl)CO",
 "reactions_kcal_mol": [
  {
   "product": "C=O.CCSC(F)/N=C(\\C)Cl",
   "barrier": 63.1,
   "error": 0.8,
   "type": "loss of formaldehyde"
  },
  {
   "product": "C=O.CCSC(F)/N=C(/C)Cl",
   "barrier": 63.5,
   "error": 0.8,
   "type": "loss of formaldehyde"
  },
  {
   "product": "CCS[C@@]1(F)N[C@](C)(Cl)CO1",
   "barrier": 67.2,
   "error": 0.8
  },
  {
   "product": "C=C.CC(Cl)(CO)/N=C(/F)S",
   "barrier": 74.2,
   "error": 0.8,
   "type": "loss of ethylene"
  },
  {
   "product": "C/C(Cl)=C/O.CCSC(=N)F",
   "barrier": 82.4,
   "error": 0.8
  }
 ]
}

* * *

{
 "reactant": "O=C1CC2ON12.O=C1CNSN1",
 "reactions_kcal_mol": [
  {
   "product": "O=C1CNSN1C(=O)CC1NO1",
   "barrier": 46.4,
   "error": 0.8
  }
 ]
}

* * *

{
 "reactant": "CCSCOC/C=C(\\N)Cl",
 "reactions_kcal_mol": [
  {
   "product": "C=CC(=N)Cl.CCSCO",
   "barrier": 40.8,
   "error": 0.7
  },
  {
   "product": "CCSCOCC=C=N.Cl",
   "barrier": 48.9,
   "error": 0.7,
   "type": "loss of hydrogen chloride"
  },
  {
   "product": "C=CC(N)Cl.CCSC=O",
   "barrier": 49.9,
   "error": 0.7
  },
  {
   "product": "CCSCOCC#CN.Cl",
   "barrier": 53.9,
   "error": 0.7,
   "type": "loss of hydrogen chloride"
  },
  {
   "product": "C=CC(N)(Cl)SCC.C=O",
   "barrier": 59.1,
   "error": 0.8,
   "type": "loss of formaldehyde"
  },
  {
   "product": "C=S.CCOC/C=C(\\N)Cl",
   "barrier": 76.4,
   "error": 0.7
  },
  {
   "product": "C[C@@H]1SCOCC[C@]1(N)Cl",
   "barrier": 76.8,
   "error": 2.1
  },
  {
   "product": "C=C.N/C(Cl)=C\\COCS",
   "barrier": 76.9,
   "error": 0.7,
   "type": "loss of ethylene"
  }
 ]
}

* * *

{
 "reactant": "C/C=C(\\CCl)C(C)Br",
 "reactions_kcal_mol": [
  {
   "product": "Br.C=C/C(=C/C)CCl",
   "barrier": 47.0,
   "error": 0.6,
   "type": "loss of hydrogen bromide"
  },
  {
   "product": "C=CC(=C)C(C)Br.Cl",
   "barrier": 48.8,
   "error": 0.6,
   "type": "loss of hydrogen chloride"
  },
  {
   "product": "Br.C=C/C(=C\\C)CCl",
   "barrier": 49.3,
   "error": 0.6,
   "type": "loss of hydrogen bromide"
  },
  {
   "product": "CC/C(=C/Cl)C(C)Br",
   "barrier": 81.3,
   "error": 0.6,
   "type": "[1,3] hydrogen shift"
  }
 ]
}